Loss of chloromethane: 6 computed examples (gas phase, no zero-point energy; products apart; closed-shell steps only; ±0.6 kcal/mol)

barrier, reaction energy in kcal/mol
C=CCCC(Cl)OC | C=CCCC=O.CCl | 74 | 9
ClCC1C=CCO1 | CCl.c1ccoc1 | 69 | 5
NC(N)CCl | CCl.N=CN | 74 | 12
ONSCN=C=C(O)CCl | CCl.O=C=C=NCSNO | 108 | 30
CC(C#N)/N=C(/O)CCl | CC(C#N)N=C=O.CCl | 85 | 5
CC1=NC[C@H](C)[C@H]1CCl | CC1=CC(C)C=N1.CCl | 80 | 23